Calculated reaction energies (gas phase, no zero-point energy; reactants and products apart; closed-shell steps only; from a machine-learned potential)

Reactions of C[C@H]1CC(=C=O)C[C@H]1C
  C=CC(C)CC(=C)C=O   ΔE = 55 ± 2 kJ/mol
  C=CC(C)CC(C)=C=O   ΔE = 70 ± 2 kJ/mol

---

Reactions of CN=C=CBr.S=C1N=C(Br)[C]N1
  CN(C#CBr)SC1N=C(Br)[C]N1   ΔE = 41 ± 4 kJ/mol  (addition)

---

Reactions of F[C@H]1N2C[C@]12Cl.[SiH3]CC1CC1
  ClC12CN1C2.F[SiH2]CC1CC1   ΔE = -215 ± 3 kJ/mol

---

Reactions of C[C@]1(N)CO[C@@H](O)O1
  CC(=O)COC=O.N   ΔE = 26 ± 2 kJ/mol  (loss of ammonia)
  CC(N)(CO)OC=O   ΔE = -17 ± 2 kJ/mol
  CC(N)(O)COC=O   ΔE = -15 ± 2 kJ/mol
  CC(=N)COC(O)O   ΔE = 45 ± 2 kJ/mol